Isomers, calculated energies in kcal/mol (gas phase, electronic energies; best shapes found)

C/C=C/[CH+]C(F)(F)F  0.0
C/C=C\[CH+]C(F)(F)F  2.8 ± 0.6
FC(F)(F)[CH+]C1CC1  9.0 ± 0.6
F[C+](F)C(F)C1CC1  32.5 ± 0.6

C=C(C)C(C)(C)[SiH2]O  0.0
C=C(CO[SiH3])C(C)C  20.2 ± 0.6
CC(C=O)C(C)(C)[SiH3]  34.8 ± 0.6
C=C(CO)C(C)(C)[SiH3]  45.3 ± 0.6
CC(C)([SiH3])C1(O)CC1  49.8 ± 0.6
CC(C)([SiH3])C1(C)CO1  51.8 ± 0.6
CC1(C)[SiH2]C1(C)CO  54.1 ± 0.6

CC1=C(O)C=CCB1  0.0
CC1BCC=CC1=O  4.4 ± 0.6
CC1BC=CC=C1O  6.9 ± 0.6

N=C(N=O)/C(O)=C(/N)C=O  0.0
N/C(C=O)=C/C(N=O)=N/O  31.5 ± 2.1
NC1=C(/C(=N\O)NO)C1=O  37.3 ± 0.7
NC(=C=C(N=O)NO)C=O  52.9 ± 0.7

CO[C@@]1(C)CC(=O)[C@@H](C)C1  0.0
COC1(C)CC(C)=C(O)C1  9.8 ± 0.4
CCCC(C)(C=C=O)OC  22.7 ± 0.4

CCO[Si]1(C)OCC=C1S  0.0
CCO[SiH]1CC(S)=CCO1  12.5 ± 0.7
CCO[SiH]1COCC=C1S  53.2 ± 0.7
CCO[SiH]1COCCC1=S  53.7 ± 0.7
C=C[C@@H](S)[Si@H](C=O)OCC  60.8 ± 0.7
C=C[C@@H](S)[Si@@H](C=O)OCC  61.0 ± 0.7
CC[OH+][SiH-]COCC=C=S  133.0 ± 0.7

C=C/C=C(\C)C1PC1=C  0.0
C[C@@]12C=CCC=C1[C@@H]2P  5.9 ± 0.6
C#C[C@@H]1P[C@]1(C)/C=C\C  8.0 ± 0.6
C#CC(P)/C(C)=C/C=C  10.1 ± 0.6
C#CC(P)C(=C)/C=C\C  13.9 ± 0.6
C=C=C[C@@]1(C)C(=C)[C@H]1P  26.3 ± 0.6

C=C/N=C\C=C/C#N  0.0
C1=C[C@@H]2C=N[C@@H]2CN=1  43.3 ± 0.6
C1=C/C=C/N=C\CN=1  58.4 ± 0.6

CC(Cl)=C(CN)CN  0.0
C[C@]1(Cl)[C@H](CN)[C@@H]1N  6.5 ± 0.6
C[C@@H](Cl)[C@]1(CN)CN1  6.6 ± 0.6

CC1=C[C@@H](C)[C@H](C)C1  0.0
C=C1C[C@@H](C)[C@H](C)C1  2.9 ± 0.3
C[C@@H]1[C@@H]2C[C@@H]2C[C@H]1C  13.6 ± 0.3